[R]C=CC with phosphine (addition): computed barriers against R (gas phase, electronic energies; relative to separate molecules; lowest routes found; from a machine-learned potential)

R = oxiranyl: C/C=C/C1CO1.P → CC[C@@H](P)[C@@H]1CO1

R,barrier / eV,reaction energy / eV
dihydroxyboryl,1.95 ± 0.02,-1.05 ± 0.02
methoxycarbonyl,1.95 ± 0.09,-0.94 ± 0.03
tert-butyl,2.00 ± 0.02,-0.89 ± 0.02
oxiranyl,2.02 ± 0.02,-1.00 ± 0.02
cyclopropyl,2.04 ± 0.02,-0.97 ± 0.02
H,2.07 ± 0.01,-1.08 ± 0.01